Calculated relative energies of isomers, eV (gas phase, electronic energies; best shapes found)

[O-][C@H]1COC[C@@H]1Br < [O-]COC/C=C\Br < [O-]C/C=C(\Br)CO < [O-]C[C@H](Br)[C@@H]1CO1 < [O-]C[C@H]1OC[C@@H]1Br
0.00, 0.81 ± 0.02, 0.88 ± 0.02, 0.97 ± 0.02, 1.15 ± 0.02

---

ONSC1=NS/C1=N\F < [O-][NH+]1SN=C(/C=N\F)S1 < O=[NH+]SC(/C=N\F)=N/[S-] < ONSC(=C=NF)N=S
0.00, 0.06 ± 0.09, 0.96 ± 0.09, 1.55 ± 0.09